Easiest calculated reactions found for COC(=O)OCC(C)(C)C, by partner (gas phase, electronic energies; reactants and products apart; closed-shell steps only; ±0.8 kcal/mol)

barrier and reaction energy in kcal/mol
boron trifluoride → CC(C)(C)COC(=O)F.COB(F)F   37.1   20.8
phosphine → COC(O)(P)OCC(C)(C)C   57.1   11.9
hydrazine → CC(C)(C)COC(=O)NN.CO   42.0   -3.9
phosphaethene → C=POC.CC(C)(C)COC=O   57.8   -4.7
hydrogen chloride → CC(C)(C)CO.COC(=O)Cl   36.3   14.1
formonitrile oxide → COC1(OCC(C)(C)C)OC=NO1   25.8   -19.3